Loss of ammonia: 13 computed examples (electronic energies, gas phase; products apart; closed-shell steps only; from a machine-learned potential)

(barrier, reaction energy; kJ/mol)
CC(=O)N/C=C\C(N)O | CC(=O)N/C=C\C=O.N | 153 ± 3 | 14 ± 3
CCOC(N)(ON)[SiH2]C | CCOC(=N)O[SiH2]C.N | 154 ± 3 | -287 ± 3
C=C(CC)C(N)(N)O | C=C(CC)C(N)=O.N | 165 ± 2 | -24 ± 2
C[C@H](F)O[C@H](N)O | CC(F)OC=O.N | 166 ± 2 | 12 ± 2
CC[C@H](C)N(CC)[C@@H](N)O | CCC(C)N(C=O)CC.N | 178 ± 3 | -39 ± 3
C=C(CC)C(N)(N)O | C=C(CC)C(=N)O.N | 223 ± 2 | 20 ± 2
CC1=CC(=S)C(N)(N)[SiH2]CO1 | CC1=CC(=S)C(=N)[SiH2]CO1.N | 224 ± 3 | 51 ± 3
CCCCC(CN)ON | CCCCC(=O)CN.N | 251 ± 9 | -155 ± 3
CC(N)C(=C=CS)CCl | C=CC(=C=CS)CCl.N | 296 ± 3 | 65 ± 3
C=NCOC(C)(C)N | C=NCOC(=C)C.N | 315 ± 2 | 69 ± 2
CB(CO)CNC(C)N | C=CNCB(C)CO.N | 315 ± 3 | 56 ± 3
C/C=C(/Br)CN(C)N | C=NC/C(Br)=C\C.N | 319 ± 2 | -36 ± 2
NCC(O)/C=C/C(N)=O | N.NCC(O)C=C=C=O | 348 ± 3 | 214 ± 3